Computed reactions, easiest found (electronic energies, gas phase)

Start: CSCOC1=C(Cl)CSC1=N
1. CSC/[NH+]=C1\SCC(Cl)=C1[O-]; Ea = 54.6 ± 2.1 kcal/mol   energy change -1.8 ± 0.8 kcal/mol
2. CSCOC1=CC(Cl)SC1=N; Ea = 73.6 ± 0.8 kcal/mol   energy change +0.4 ± 0.8 kcal/mol
3. CSCO/C(C#N)=C(\Cl)CS; Ea = 76.0 ± 0.8 kcal/mol   energy change +11.5 ± 0.8 kcal/mol
4. CSCOc1c(Cl)c[sH+]c1[NH-]; Ea = 80.2 ± 0.8 kcal/mol   energy change +56.3 ± 0.8 kcal/mol